Addition: 25 computed examples (electronic energies, gas phase; relative to separate molecules; closed-shell steps only; machine-learned potential)

barrier, reaction energy in kcal/mol
- C=C(Cl)C=O.CC(=O)CNN → CC(=O)CNNC/C(Cl)=C\O: 18 ± 1, -11 ± 1
- CC1(Br)C=C1N.CNC1=C(N)C1 → CN[C@H]1C[C@]1(N)[C@H]1C(=N)[C@@]1(C)Br: 22 ± 1, -52 ± 1
- C=C(C=O)NP.CC(P)=C1CC1 → C=C(P)C1(C(C)(C=O)NP)CC1: 29 ± 1, -20 ± 1
- FC#C[C-]1C2O[S+]12.NOC(P)=C=S → NO/C(P)=C(/[S-])C(F)=C=C1C2O[S+]12: 11 ± 1, -18 ± 2
- C=CC(=C)S.FCN1CC1P → C=C(S)[C@H](C)P[C@H]1CN1CF: 71 ± 1, -26 ± 1
- C=CC(F)F.C=CC(N)SC → CSC(N)CCCC=C(F)F: 41 ± 1, -21 ± 1
- CN/C(C)=C/Cl.O=COC=O → C/N=C(\C)C(Cl)OCOC=O: 51 ± 1, -2 ± 1
- C#CC(Cl)CO.S=C1BSC1 → OCC(Cl)=C=CC1(S)BSC1: 19 ± 1, -24 ± 1
- C#CC#CPC.CC1(F)C=C1S → C=C(C#CPC)[C@H]1C(=S)[C@]1(C)F: 25 ± 1, -42 ± 1
- FC1C=NC1.N/C=C/SC=O → N=C[C@H](SC=O)[C@H]1NC[C@@H]1F: 24 ± 1, -20 ± 1
- C1O/C1=C1/CO1.Oc1n[nH]s[nH]o1 → O=c1o[nH]s[nH]n1[C@]1([C@@H]2CO2)CO1: 24 ± 1, -50 ± 1
- C/C(N)=C/O.N=C1CNN1 → C[C@](N)(C=O)[C@@]1(N)CNN1: 14 ± 1, -21 ± 1
- CC/C(O)=N\O.O=c1ooo[nH]cc1Cl → CC[C@](O)(N=O)[C@]1(O)OOONC=C1Cl: 42 ± 1, 24 ± 1
- C=C1C(=N)C1=S.C=C1CCN=N1 → C=C1C(=N)C1(S)CC1=CCN=N1: 13 ± 1, -33 ± 1
- C=CC1N[SiH2]1.C[C@@H](S)[C@H](C)S → C[C@@H](S)[C@H](C)S[C@@H](C)[C@H]1N[SiH2]1: 38 ± 1, -23 ± 1
- C=NC1=CC1.CSN(O)C=O → C/N=C1/CC1C(=O)N(O)SC: 40 ± 1, -44 ± 1
- C=CC(O)SP.N#COC1CS1 → C[C@H]([C@H](O)SP)[C@@]1(OC#N)CS1: 78 ± 1, -30 ± 1
- CC(N)C=N.NNC(=O)Br → C[C@H](C=N)N[C@](O)(Br)NN: 41 ± 1, 0 ± 1
- FC1C=NC1.N/C=C/SC=O → N=CC(SC=O)N1CC(F)C1: 49 ± 1, -19 ± 1
- C#CP1CCC1.N/C=C/ON → N=CC(/C=C/P1CCC1)ON: 21 ± 1, -37 ± 1
- CSCON=S.N=CC1(Cl)CO1 → CSCONS/N=C/C1(Cl)CO1: 31 ± 1, -16 ± 1
- C=C(P)CO.C=CCC(O)S → C[C@](P)(CO)C/C=C\[C@@H](O)S: 37 ± 1, -21 ± 1
- C[C@H]1N=N[C@H]1O.O=CCC(O)F → CC1=NN([C@@H](O)C[C@H](O)F)[C@H]1O: 34 ± 1, -22 ± 1
- CC(Br)C1=CC1.COn1oo[pH]oc1=O → CON1OOPO[C@H]1O[C@@H]1C=C1[C@H](C)Br: 40 ± 1, -9 ± 1
- NSCC1=CC1.SC[Si]1(Cl)CO1 → NSC[C@H]1C[C@@H]1SC[Si@@]1(Cl)CO1: 37 ± 1, -52 ± 1